Calculated reactions (gas phase, electronic energies; relative to separate molecules; closed-shell steps only; from a machine-learned potential)

From C[C@@H](O)O[C@@H]1CCN1C
* CC=O.CN1CCC1O, activation energy 201 ± 3 kJ/mol
* C/N=C/OC(C)O.C=C, activation energy 283 ± 9 kJ/mol

---

From C#C/C(Br)=C/O.O=C1NSSN1
* OC1OC2(C=C=C1Br)NSSN2, activation energy 144 ± 4 kJ/mol
* OC1C(Br)=C=COC12NSSN2, activation energy 185 ± 4 kJ/mol

---

From CCC(=C(C)C)/C(Cl)=N/C
* C=C(C)/C(CC)=C(/Cl)NC, activation energy 147 ± 3 kJ/mol
* C=C(C)[C@@]1(CC)[C@H](Cl)N1C, activation energy 302 ± 9 kJ/mol
* C.C=C(C)C(=C)/C(Cl)=N/C, activation energy 342 ± 3 kJ/mol
* CC/C(=N/C)C(Cl)=C(C)C, activation energy 390 ± 3 kJ/mol

---

From C/C(CN)=C(\C)C(C)N
* C=C(C)/C(C)=C(\C)N.N, activation energy 256 ± 3 kJ/mol
* C=C/C(C)=C(/C)CN.N, activation energy 278 ± 3 kJ/mol
* C[C@H](N)[C@H](C)[C@]1(C)CN1, activation energy 318 ± 3 kJ/mol
* C[C@@H](CN)[C@@]1(C)N[C@@H]1C, activation energy 329 ± 3 kJ/mol
* C/C=C(\C)CN.CC=N, activation energy 424 ± 3 kJ/mol

---

From CC(=C=O)C=O.S=C(Br)C1=CNO1
* CC(=C=O)[C@@H]1OSC(Br)=C2ON[C@H]21, activation energy 119 ± 4 kJ/mol
* CC(=C=O)C(=O)C1NO/C1=C(/S)Br, activation energy 131 ± 4 kJ/mol
* C=C(C=O)C(=O)C(S)(Br)C1=CNO1, activation energy 155 ± 4 kJ/mol

---

From CC(C)(O)C(F)CP
* CC(C)(O)C1CP1.F, activation energy 236 ± 2 kJ/mol
* C=CC(C)(C)O.FP, activation energy 251 ± 2 kJ/mol
* CC(C)(O)/C=C/P.F, activation energy 263 ± 2 kJ/mol
* C=C(C)C(F)CP.O, activation energy 305 ± 2 kJ/mol
* CC(C)=C(F)CP.O, activation energy 315 ± 2 kJ/mol
* C.CC(=O)C(F)CP, activation energy 373 ± 2 kJ/mol

---

From CC(N)([O-])C[Si](C)(C)C
* CC(N)=O.[CH2-][Si](C)(C)C, activation energy 96 ± 3 kJ/mol
* CC(N)(O)[CH-][Si](C)(C)C, activation energy 142 ± 3 kJ/mol
* [CH2-]C(N)(O)C[Si](C)(C)C, activation energy 179 ± 3 kJ/mol

---

From C1=C2CSCC(C1)O2
* C1SC[C@@]23C[C@@H]2[C@@H]1O3, activation energy 290 ± 9 kJ/mol
* OC1CC=C=CSC1, activation energy 324 ± 3 kJ/mol